Loss of acetic acid, calculated barrier and reaction energy (electronic energies, gas phase; products apart; closed-shell steps only; machine-learned potential, ±0.6 kcal/mol)

barrier, reaction energy in kcal/mol
CBN(CS)OC(C)=O | CB/N=C\S.CC(=O)O | 47.8 | -20.5
CC(O)(O)C#CN=C=O | C#CN=C=O.CC(=O)O | 58.1 | -3.4
CBN(CS)OC(C)=O | CB=NCS.CC(=O)O | 63.3 | -23.6
CBN(CS)OC(C)=O | CB/N=C/S.CC(=O)O | 64.0 | -20.5
C/C=C(\C)CC(C)(O)O | CC(=O)O.CC=C(C)C | 80.0 | -0.4